Computed reactions, easiest found (electronic energies, gas phase; relative to the pair in contact; from a machine-learned potential, ±0.6 kcal/mol)

{
 "reactant": "CC#CC1CN1.[C-]#N",
 "reactions_kcal_mol": [
  {
   "product": "C/C(C#N)=[C-]/C1CN1",
   "reaction_energy": -10.9,
   "barrier": 14.0,
   "type": "addition"
  },
  {
   "product": "C/[C-]=C(\\C#N)C1CN1",
   "reaction_energy": -9.5,
   "barrier": 14.5,
   "type": "addition"
  }
 ]
}

* * *

{
 "reactant": "Clc1ccc(C2CN2)cc1.O=[N+]=O",
 "reactions_kcal_mol": [
  {
   "product": "O=[N+]1O[C@]2([C@@H]3CN3)C=C[C@@]1(Cl)C=C2",
   "reaction_energy": 7.4,
   "barrier": 13.6,
   "type": "[4+2] cycloaddition"
  }
 ]
}